Isomers by computed energy, kcal/mol (gas phase, electronic energies; best shapes found)

NC1=NOCC1 < N=C1CCON1 < C/C=C(/N)N=O < CCON=C=N < NC1(N=O)CC1 < C=CC(N)N=O < N[C@@H]1[C@@H]2CON12 < NC1=CC[OH+][N-]1
0.0, 9.4 ± 0.4, 21.9 ± 0.4, 27.8 ± 0.4, 31.4 ± 0.4, 33.0 ± 0.4, 48.3 ± 0.4, 59.7 ± 0.4

CC(C)[Si](C)(O)SCF < CC(SCF)[Si](C)(C)O < CC(C)[Si](C)([O-])[SH+]CF
0.0, 12.9 ± 0.6, 45.8 ± 0.6

[NH+]#C/C=C/OCO < N#CC/C=[O+]\CO < N#CC1C[OH+]CO1 < N#CCC1OC[OH+]1
0.0, 15.8 ± 0.5, 24.1 ± 0.5, 33.1 ± 0.5

CC(Br)C(=C=S)C=O < C/C=C(/C=O)C(=S)Br < CC1OC=C1C(=S)Br < CC1=C(C=S)C(Br)O1 < C[C@@H]1O[C@@H](Br)C1=C=S < C=COC(Br)C#CS
0.0, 1.3 ± 0.6, 15.1 ± 0.6, 16.4 ± 0.6, 24.8 ± 0.6, 41.5 ± 0.6

CC(C)=C(O)CC(=O)O < CC1(C)OC(O)CC1=O < C=C(C)C(=O)CC(O)O < C=C(C)/C(O)=C/C(O)O
0.0, 4.6 ± 0.4, 14.5 ± 0.4, 23.1 ± 0.4

CN(N)/P=N/SBC1CCCC1 < CN(N)PN[S+]1[BH2-]C12C=CCC2 < CN(N)[PH]12[N+]#[SH]1[BH-]2C1=CCCC1 < CN(N)[PH]#[N+]S[BH2-]C1=CCCC1 < CN(N)[PH]#[N+]SC1=CCCC[BH2-]1
0.0, 29.9 ± 0.8, 34.0 ± 0.8, 51.5 ± 0.8, 71.3 ± 0.8

C[C@@]12OC[C@@H](O1)[C@]2(C)F < C=C(C)[C@@]1(F)OC[C@H]1O < CC(C)(O)C1(F)C=CO1 < CC1(C)O[C@@H]2CO[C@@]21F < CC1(C)OC(CO)=C1F
0.0, 2.8 ± 0.6, 8.3 ± 0.6, 11.9 ± 0.6, 18.2 ± 0.6

NC1CCCC=[N+]1[S-] < NC1CCC=CN1S < N=CCCC/C=N/S < N=CCC/C=C\NS < CC/C=C\N(S)C=N
0.0, 0.9 ± 0.6, 12.8 ± 0.6, 15.1 ± 0.6, 16.0 ± 0.6

C=C1C(S)=CCC1N < C=C1S/C1=C/CCN < C#CC(=S)CCCN < C#C/C(S)=C\CCN < C=C=C(S)/C=C\CN
0.0, 33.6 ± 0.6, 34.0 ± 0.6, 35.6 ± 0.6, 36.1 ± 0.6

C=C1COC(=O)C1C < C=C1COC(O)C1=C < C=C1CO[C@@H]2O[C@]12C < C=C1CO[C]C1(C)O
0.0, 26.2 ± 0.3, 35.5 ± 0.3, 71.0 ± 0.3